Computed activation energies (gas phase, electronic energies; relative to the pair in contact; from a machine-learned potential, ±0.5 kcal/mol)

C=Cc1cc[c:1]([N+:2](=O)[O-])cc1.[Br-:3] → C=Cc1cc[c:1]([Br:3])cc1.O=[N:2][O-] (substitution at carbon): broken C1-N2; formed C1-Br3; barrier 40 kcal/mol

Cl[CH:2]=[CH2:1].[OH3+:3] → Cl[CH:2]([CH3:1])[OH2+:3] (addition): broken O3-H4; formed C1-H4, C2-O3; barrier 4 kcal/mol

C=[CH:1][Cl:2].[OH3+:3] → C=[CH:1][OH2+:3].[ClH:2] (exchange): broken C1-Cl2, O3-H4; formed C1-O3, Cl2-H4; barrier 45 kcal/mol

C=COc1cc[cH:1]cc1.[NH2+]=[CH2:2] → C=C[O+]=C1C=C[CH:1]([CH2:2]N)C=C1 (addition): formed C1-C2; barrier 6 kcal/mol

C=COc1cccc[cH:1]1.[NH2+]=[CH2:2] → C=C/[O+]=C1\C=CC=C[CH:1]1[CH2:2]N (addition): formed C1-C2; barrier 8 kcal/mol

FC(F)C=[CH2:1].[F-:2] → FC(F)[CH-][CH2:1][F:2] (addition): formed C1-F2; barrier 12 kcal/mol

C=[CH:1][CH:2](F)[F:3].[F-:4] → C=[C:1]=[C-:2]F.[FH:3].[FH:4] (loss of hydrogen fluoride): broken C1-H5, C2-F3, C2-H6; formed F3-H6, H5-F4; barrier 32 kcal/mol

C=[CH:1][CH:2](F)F.[F-:3] → C=[CH:1][F:3].F[CH-:2]F (substitution at carbon): broken C1-C2; formed C1-F3; barrier 61 kcal/mol

F[CH:3](F)[CH:2]=[CH2:1].[F-] → F[CH2:3]F.[CH:1]#[CH:2].[F-] (loss of acetylene): broken C1-H4, C2-C3; formed C3-H4; barrier 71 kcal/mol